Hydrogen shift, calculated barrier and reaction energy (electronic energies, gas phase; closed-shell steps only; from a machine-learned potential)

(barrier, reaction energy; kcal/mol)
C=C1NCNCC1C(=O)OC>>C=C1NC[NH2+]C/C1=C(\[O-])OC  62 ± 1  42 ± 1
CC(=O)C(C)(C)/C=C1/CSN1>>CC(=O)C(C)(C)/C=C1/[CH-]S[NH2+]1  74 ± 1  45 ± 1
C#CCC1CC(=C)S1>>C#CCC1C=C([CH2-])[SH+]1  81 ± 1  70 ± 1
CCC1COC(=S)C(Br)=N1>>CCC1C=[O+]C([S-])=C(Br)N1  70 ± 1  45 ± 2
C[Si@H]1C=CN[C@@H]2CC=C21>>C[Si@H]1C=C[NH2+][C@@H]2C=C[C-]21  69 ± 1  61 ± 1
CCN1C=CSC1>>CC[N+]1=CSC[CH-]1  59 ± 1  27 ± 1
CCC1CC(=S)CO1>>CCC1C=C([S-])C[OH+]1  64 ± 1  51 ± 1
CB(N)C1CCNC1>>CB(N)C1[CH-]C[NH2+]C1  75 ± 1  68 ± 1
CCC1CC(=S)CO1>>CCC1=[O+]CC([S-])C1  63 ± 1  41 ± 1
C[C@H]1O[C@H](C)C(=S)C1=O>>CC1=[O+][C@H](C)[C@@H]([S-])C1=O  56 ± 1  32 ± 2
ClC1C=CNC1>>ClC1[CH-][NH+]=CC1  56 ± 1  28 ± 1
C[C@H](Br)[C@H]1CNCO1>>CC(Br)[C-]1C[NH2+]CO1  85 ± 1  74 ± 1